Calculated reaction path (electronic energies, gas phase; ±3 kJ/mol)

C=C/C(=N\SC)C(F)=C(C)C → C=C/C(NSC)=C(\F)C(=C)C ([1,5] hydrogen shift)

23
reactant, positions in Å
C 2.139 -2.277 -0.319
C 2.104 -1.037 0.180
C 0.984 -0.113 -0.017
N 0.764 0.941 0.695
S 1.772 1.301 1.997
C 0.978 2.835 2.470
C 0.014 -0.382 -1.100
F 0.633 -0.610 -2.289
C -1.317 -0.420 -1.036
C -2.067 -0.225 0.245
C -2.148 -0.655 -2.260
H 1.331 -2.666 -0.923
H 2.981 -2.927 -0.128
H 2.928 -0.675 0.783
H 1.561 3.245 3.293
H 0.984 3.531 1.635
H -0.039 2.646 2.800
H -2.602 0.726 0.227
H -1.417 -0.226 1.114
H -2.813 -1.015 0.356
H -2.763 -1.547 -2.132
H -1.545 -0.769 -3.153
H -2.833 0.183 -2.405

23
transition state, 151 kJ/mol above the reactant
C 2.719 -1.471 -0.886
C 2.230 -0.376 -0.298
C 0.817 0.030 -0.258
N 0.320 0.651 0.834
S 1.174 0.479 2.304
C 0.680 2.044 3.026
C -0.087 -0.281 -1.289
F 0.433 -0.847 -2.407
C -1.462 -0.333 -1.117
C -2.054 0.377 -0.042
C -2.278 -1.280 -1.948
H 2.090 -2.177 -1.404
H 3.779 -1.676 -0.846
H 2.902 0.281 0.240
H 1.138 2.086 4.013
H 1.039 2.871 2.420
H -0.401 2.090 3.128
H -1.917 1.456 -0.025
H -0.924 0.408 0.804
H -3.057 0.070 0.231
H -2.903 -1.882 -1.287
H -1.664 -1.938 -2.556
H -2.947 -0.725 -2.606

23
product, +46 kJ/mol relative to the reactant
C 2.645 -0.214 -1.503
C 1.906 0.357 -0.547
C 0.486 0.143 -0.253
N 0.086 0.564 1.040
S 0.991 -0.046 2.362
C 1.623 1.490 3.040
C -0.424 -0.329 -1.130
F -0.006 -0.663 -2.379
C -1.857 -0.574 -0.938
C -2.655 0.330 -0.352
C -2.373 -1.891 -1.444
H 2.247 -0.944 -2.188
H 3.686 0.054 -1.602
H 2.381 1.068 0.119
H 2.156 1.222 3.952
H 2.311 1.972 2.349
H 0.806 2.163 3.287
H -2.291 1.307 -0.063
H -0.899 0.416 1.196
H -3.701 0.115 -0.185
H -3.439 -1.981 -1.253
H -1.853 -2.718 -0.959
H -2.198 -1.980 -2.514

Changing bonds at start, saddle and product (Å; atoms numbered as listed): C10–H19 1.08, 1.41, 2.34; N4–H19 2.51, 1.27, 1.01